Computed reactions, easiest found (gas phase, no zero-point energy; products apart; closed-shell steps only; ±0.7 kcal/mol)

reaction, barrier, reaction energy (kcal/mol)
CN[C@@H]1COCCC[C@@H]1C>>CC1C=COCCC1.CN,68.7,14.8
CN[C@@H]1COCCC[C@@H]1C>>C=CC[C@H](C)[C@@H](CO)NC,79.3,8.8
CN[C@@H]1COCCC[C@@H]1C>>CCCCCOC/C=N/C,103.6,10.1